Isomers by computed energy, kcal/mol (gas phase, no zero-point energy; best shapes found; ±0.6 kcal/mol)

| isomer | energy |
|---|---|
| CC(=S)C1=CCCCC1C | 0.0 |
| C[C@@H]1CCCC[C@]12CC2=S | 21.0 |
| C=C[C@@H](C)[C@H](C=C)C(C)=S | 27.5 |

| isomer | energy |
|---|---|
| C=CC1(C)NCC(=O)S1 | 0.0 |
| C[C@@H]1N2CC(=O)S[C@@]12C | 6.2 |
| C=CC(C)(S)NC=C=O | 37.2 |
| C=C[C@@]1(C)S[C@]2(O)CN12 | 43.6 |

| isomer | energy |
|---|---|
| C=C1C(CF)CCN1C | 0.0 |
| C=NC(=C)C(CC)CF | 12.9 |
| CCC(CF)C1=NCC1 | 15.1 |
| C=N[C@@]1(C)[C@@H](F)[C@@H]1CC | 24.6 |

| isomer | energy |
|---|---|
| [BH2-]1[SH+]CC2=C1ONCC2 | 0.0 |
| C=C1CCNOC12[BH2-][SH+]2 | 8.3 |
| C=C(CCNO)C1=[S+][BH2-]1 | 17.5 |
| C/C(CCN=O)=C1/[BH2-][SH+]1 | 26.9 |